Calculated reaction energies (gas phase, electronic energies; products apart; ±0.5 kcal/mol)

Reactions of CC#CNC(C)C
1. C=CC.CC=C=N; reaction energy 10.2 kcal/mol  (loss of propene)
2. C=CC.CC#CN; reaction energy 20.9 kcal/mol  (loss of propene)
3. C.CC#C/N=C\C; reaction energy 14.7 kcal/mol  (loss of methane)